Computed activation energies (electronic energies, gas phase)

C[N:1](/C(=C\[OH:3])CCCCN)[SH:2]>>C/[N:1]=C(/C=[O:3])CCCCN.[SH2:2]
broken N1–S2, O3–H4; formed S2–H4
barrier 130 ± 3 kJ/mol

NCCCC/C(=C/[OH:3])[N:2](S)[CH3:1]>>NCCCC/C(C=[O:3])=[N:2]\S.[CH4:1]
broken C1–N2, O3–H4; formed C1–H4
barrier 253 ± 9 kJ/mol

CN(S)/C(=C\O)CC[CH2:1][CH2:2][NH2:3]>>CN(S)/C(=C\O)CC[CH3:1].[CH2:2]=[NH:3]
broken C1–C2, N3–H4; formed C1–H4
barrier 362 ± 9 kJ/mol